Computed reactions, easiest found (gas phase, no zero-point energy; products apart; closed-shell steps only; machine-learned potential)

From CC(=O)NC(=O)CC(=O)CCO

| product | reaction energy (kcal/mol) | barrier (kcal/mol) |
|---|---|---|
| C/C(O)=[NH+]/C([O-])=C\C(=O)CCO | 28 ± 1 | 32 ± 1 |
| C=C(O)CCO.CC(=O)N=C=O | 28 ± 1 | 44 ± 1 |
| C/C(O)=N/C(=O)CC(=O)CCO | 6 ± 1 | 52 ± 1 |
| CC(=O)NC(=O)CC1(O)CCO1 | 15 ± 1 | 53 ± 1 |

---

From CO[C@@H]([C@H](C)S)N(C)C

| product | reaction energy (kcal/mol) | barrier (kcal/mol) |
|---|---|---|
| C/C(S)=C/N(C)C.CO | 16 ± 1 | 60 ± 1 |
| C=CC(OC)N(C)C.S | 23 ± 1 | 69 ± 1 |
| CC(S)C=O.CN(C)C | 7 ± 1 | 71 ± 1 |
| C/C=C(\OC)N(C)C.S | 17 ± 1 | 75 ± 2 |

---

From C[C@@H]1OPC[C@@]1(C)C(=N)Cl

| product | reaction energy (kcal/mol) | barrier (kcal/mol) |
|---|---|---|
| C[C@@H]1OPC[C@@]1(C)C#N.Cl | 4 ± 1 | 37 ± 1 |
| C[C@@H]1OP=C[C@@]1(C)C=N.Cl | 17 ± 1 | 58 ± 1 |
| C=COPC/C(C)=C(/N)Cl | 26 ± 1 | 64 ± 1 |
| C=CC(C)(CPO)C(=N)Cl | 13 ± 1 | 67 ± 1 |
| C[C@@H]1OPC[C@@]1(C)/C=N\Cl | 30 ± 1 | 87 ± 1 |

---

From C[C@@]1(P)CCC[C@]1(F)Br

| product | reaction energy (kcal/mol) | barrier (kcal/mol) |
|---|---|---|
| Br.CC1(P)CCC=C1F | 18 ± 1 | 44 ± 1 |
| CC1(P)CCC=C1Br.F | 10 ± 1 | 56 ± 1 |
| CC1=C(F)CCC1.PBr | 6 ± 1 | 58 ± 1 |
| C[C@]1(F)CCC[C@@]1(P)Br | -3 ± 1 | 65 ± 1 |
| C[C@@]1(P)CC[C@H](Br)[C@@H]1F | 2 ± 1 | 65 ± 1 |
| CC(=P)CCCC(F)Br | 13 ± 1 | 82 ± 1 |
| CCCC(F)(Br)C(C)=P | 13 ± 1 | 85 ± 1 |

---

From ClC1=C=C2SCC2=CS1

| product | reaction energy (kcal/mol) | barrier (kcal/mol) |
|---|---|---|
| S=CC1=C(C#CCl)SC1 | 1 ± 1 | 17 ± 1 |
| C=C1C=[S+]C(Cl)=C=C1[S-] | 24 ± 2 | 28 ± 2 |
| Cl[S+]1C#C[C-]2SCC2=C1 | 39 ± 1 | 51 ± 1 |
| C#CCSC#CC(=S)Cl | 19 ± 1 | 52 ± 1 |

---

From C#CCC(=O)CC(=O)CC=C

| product | reaction energy (kcal/mol) | barrier (kcal/mol) |
|---|---|---|
| C#CCC1=CC(=O)CC(C)O1 | -13 ± 1 | 48 ± 1 |
| C=CCC1(O)C=C=CC(=O)C1 | 16 ± 1 | 50 ± 1 |
| C#CCC(=O)/C=C(/O)CC=C | 5 ± 1 | 59 ± 1 |
| C=C=C.C=CCC(=O)C=C=O | 21 ± 1 | 60 ± 1 |
| C=CCC(=O)Cc1ccco1 | -30 ± 1 | 62 ± 1 |
| C#CCC(=O)/C=C1/CCCO1 | -5 ± 1 | 67 ± 2 |
| C#CC=C=O.C=CCC(C)=O | 25 ± 1 | 86 ± 1 |